Loss of hydrogen fluoride: 16 computed examples (electronic energies, gas phase; products apart; closed-shell steps only; from a machine-learned potential)

(barrier, reaction energy; kcal/mol)
C=C1CCNC1(F)S → C=C1CCN=C1S.F: 33.0 ± 0.6, 2.9 ± 0.6
CC(F)C1=CCC(=O)S1 → C/C=C1\C=CC(=O)S1.F: 74.0 ± 0.6, 6.0 ± 0.6
C[C@@](S)(Cl)[C@@H](F)C=N → CC(S)(Cl)C=C=N.F: 78.5 ± 0.6, 18.1 ± 0.6
C=C(F)[C@@H]1[C@H]2BN21 → C#C[C@@H]1[C@H]2BN21.F: 77.6 ± 0.5, 28.9 ± 0.5
CC(F)C1=CCC(=O)S1 → C=CC1=CCC(=O)S1.F: 63.1 ± 0.6, 11.5 ± 0.6
C/C(=C/S)C(F)F → C/C(C=S)=C\F.F: 37.0 ± 0.5, 12.7 ± 0.5
C=CC(C)(C)SCC(F)S → C=CC(C)(C)S/C=C/S.F: 58.2 ± 0.7, 13.0 ± 0.7
C=C/N=C(/C)NF → C=CN=C=NC.F: 56.9 ± 2.1, -30.5 ± 0.5
CC1(F)CC(=N)CCS1 → CC1=CC(=N)CCS1.F: 51.2 ± 0.6, 8.3 ± 0.6
C[C@@H]1C[C@H]1[C@H](F)S → C[C@@H]1C[C@H]1C=S.F: 43.4 ± 0.5, 8.8 ± 0.5
C[C@@H]1C[C@@H](F)CN1O → CC1C=CCN1O.F: 63.4 ± 0.6, 15.2 ± 0.6
C/N=C(/CN)CCF → C/N=C1\CCNC1.F: 64.9 ± 0.6, 0.7 ± 0.6
OC[C@@H]1N=CS[C@H]1F → F.OCc1cscn1: 53.4 ± 0.6, -5.2 ± 0.6
CN(CO)CC(=O)F → CN1COC(=O)C1.F: 36.4 ± 0.6, 2.0 ± 0.6
CC[C@@]1(F)CO[C@H](C)O1 → CCC1=COC(C)O1.F: 52.7 ± 0.6, 21.5 ± 0.6
C/N=C(/CN)CCF → C=C/C(CN)=N\C.F: 62.2 ± 0.6, 10.8 ± 0.6